Lowest calculated barriers found (gas phase, electronic energies; reactants and products apart; from a machine-learned potential, ±2 kJ/mol)

product, barrier, reaction energy (kJ/mol)

CC(/C=C/S)CCN
C[C@H]1CCN[C@@H]1CS	205	-53
C[C@H]1CCN[C@H]1CS	208	-50
C[C@H]1CCN[C@H](S)C1	247	-77
CC(CC=S)CCN	250	-1
C/C(=C\C=S)CCN.[H][H]	310	+117
C#CC(C)CCN.S	369	+136
C[C@H]1C[C@@H](N)[C@H](S)C1	435	-78
C=C(S)OCN.PC1=CCC1
NCOC(=S)C[C@H]1CC[C@@H]1P	94	-175
NCOC(=S)CC1(P)CCC1	97	-161
C[C@](S)(OCN)[C@H]1CCC1=P	131	-115
C=C(OCN)S[C@H]1CC[C@@H]1P	201	-103
NCOC(S)CPC1=CCC1	298	-102
NC1(F)CCCCO1
F.N=C1CCCCO1	161	+67
N=C(F)CCCCO	264	+68
NC(=O)CCCCF	297	-9
N/C(F)=C\CCCO	329	+110
N/C(F)=C/CCCO	334	+109
C=CCCC(N)(O)F	340	+49
CCCCOC(=N)F	440	+61